Calculated relative energies of isomers, kJ/mol (gas phase, no zero-point energy; best shapes found; ±3 kJ/mol)

CC[C@@H](C)[C@@](C)(N)C=N < CC/C(C)=C(\C)C(N)N < C=C(C(N)N)C(C)CC < CC[C@@H](C)[C@@]1(C)N[C@H]1N
0, 10, 13, 45

CN/C(=N\N)C(C)C < CC/C(=N/C)N(C)N < C/C=C(\NC)N(C)N
0, 69, 85

CCC1=C(Cl)C[SiH2]C1 < C=C=C(CC)C[SiH2]Cl < ClC1C[SiH2]CC12CC2 < C=C(Cl)/C(=C\[SiH3])CC
0, 3, 45, 114

CO[C@@H]1C[C@H](C)[C@](C)(O)N1 < CO[C@@H](N)C[C@H](C)C(C)=O < COC(N)C/C(C)=C(/C)O
0, 20, 54